Lowest calculated barriers found (gas phase, electronic energies; relative to the pair in contact; products in contact; ±0.6 kcal/mol)

reaction, barrier, reaction energy (kcal/mol)
C=C[O-].CS/C=C/C=O -> C=CO.CSC=C=C[O-] | 14.5 | +12.4
C=C[O-].CS/C=C/C=O -> C=COC.O=C/C=C/[S-] | 16.2 | -15.5
C=C[O-].CS/C=C/C=O -> CC=O.CSC=C=C[O-] | 24.4 | +8.2
C=C[O-].CS/C=C/C=O -> C=C([O-])C(/C=C\O)SC | 36.7 | -27.8
C=C[O-].N#CC/C=C/C=O -> C=CO.N#C/C=C/C=C\[O-] | 0.4 | -18.1
C=C[O-].N#CC/C=C/C=O -> N#CC[C@H]1C=COC[C@H]1[O-] | 31.7 | -8.7
C=C[O-].N#CC/C=C/C=O -> CC=O.N#CC/C=C/[C-]=O | 32.2 | +27.3
C=C[O-].COC(=O)/C=C\C=O -> C=COC(C=O)/C=C(\[O-])OC | 5.2 | -1.5
C=C[O-].COC(=O)/C=C\C=O -> C=COC([O-])/C=C\C(=O)OC | 6.0 | +4.9
C=C[O-].COC(=O)/C=C\C=O -> C=COC(/C=C/[O-])C(=O)OC | 7.0 | -3.0
C=C[O-].COC(=O)/C=C\C=O -> C=CO.COC([O-])=C=CC=O | 8.3 | +6.6
C=C[O-].COC(=O)/C=C\C=O -> C=CO.COC(=O)C=C=C[O-] | 11.7 | +10.2